Loss of chloride: 4 computed examples (gas phase, no zero-point energy; products in contact; closed-shell steps only; ±0.7 kcal/mol)

(reaction energy, barrier; kcal/mol)
CCNC(F)(F)N(C)PCl | CCN/C(F)=[N+](/C)PF.[Cl-] | 0.2 | 24.3
N=CC(CCl)CCN | N=CC1CC[NH2+]C1.[Cl-] | -4.8 | 56.5
C/C(O)=C(/C)C(Cl)CN | CC1=CC[NH2+]C1(C)O.[Cl-] | -13.3 | 33.3
C=C(C)[C@]1(C)CC[C@@H](Cl)S1 | C=C(C)C1(C)CC=C[SH+]1.[Cl-] | 45.3 | 83.7